Easiest computed reactions found for CC(=O)CC(=O)OC(C)=O, by partner (gas phase, electronic energies; reactants and products apart; machine-learned potential, ±0.03 eV)

dimethylborane: CB(C)OC(C)OC(=O)CC(C)=O, barrier 0.32 eV, ΔE -2.09 eV
hydrogen sulfide: CC(=O)CC(=O)OC(C)(O)S, barrier 1.87 eV, ΔE -0.16 eV
ammonia: CC(=O)OC(=O)CC(C)(N)O, barrier 1.41 eV, ΔE -0.43 eV
formic acid: CC(=O)CC(=O)O.CC(=O)OC=O, barrier 1.07 eV, ΔE 0.08 eV
hydrogen chloride: CC(=O)CC(=O)O.CC(=O)Cl, barrier 0.66 eV, ΔE -0.08 eV
hydrogen cyanide: C=C(CC(=O)OC(C)=O)OC=N, barrier 1.79 eV, ΔE 0.25 eV
hydrazine: CC(=O)CC(O)(NN)OC(C)=O, barrier 1.30 eV, ΔE -0.63 eV
phosphine: CC(=O)OC(=O)CC(C)(O)P, barrier 1.96 eV, ΔE -0.42 eV
vinyl alcohol: CC(=O)OC(=O)CC(C)(O)CC=O, barrier 0.72 eV, ΔE -0.95 eV
1,3-butadiene: C=CC(C)OC(=C)OC(=O)CC(C)=O, barrier 1.98 eV, ΔE 0.33 eV